Loss of hydrogen chloride, calculated (gas phase, no zero-point energy; products apart; closed-shell steps only)

(reaction energy, barrier; kcal/mol)
SCCC/C=C/CCl>>C=C/C=C/CCS.Cl  14.0 ± 0.6  58.5 ± 0.6
CC[C@H](C)[C@H](NO)[C@@H](C)Cl>>C=C[C@@H](NO)[C@@H](C)CC.Cl  18.8 ± 0.7  57.3 ± 0.7
C=C[C@H]1OC[C@H](P)[C@H]1Cl>>C=CC1C=C(P)CO1.Cl  16.0 ± 0.6  57.7 ± 0.7
C=NC(O)(O)Cl>>C=NC(=O)O.Cl  -5.6 ± 0.4  15.9 ± 0.4
CC1=CC(Cl)(N=O)CC1>>CC1=CCC(N=O)=C1.Cl  10.6 ± 2.1  41.4 ± 2.1
O[C@](Cl)(CCl)[C@H]1NO1>>Cl.O=C(CCl)C1NO1  14.1 ± 0.6  40.5 ± 0.6
C[C@H]1CC[C@@](N)(Cl)C1>>CC1C=C(N)CC1.Cl  17.9 ± 0.6  24.6 ± 0.6
CCCC(O)(Cl)OC>>CCCC(=O)OC.Cl  -5.7 ± 0.6  14.0 ± 0.6